Calculated start, saddle point and product (gas phase, no zero-point energy; ±5 kJ/mol)

COC(=O)C(=O)C1CO1 → COC(=O)C(=O)CC=O

Reactant (Å):
C 1.534 -0.294 -2.464
O 1.617 1.105 -2.264
C 1.321 0.297 -1.133
C -0.090 0.396 -0.647
O -1.014 0.711 -1.350
C -0.287 0.022 0.828
O 0.623 -0.371 1.515
O -1.541 0.172 1.219
C -1.773 -0.168 2.595
H 2.472 -0.794 -2.663
H 0.665 -0.619 -3.022
H 2.096 0.222 -0.384
H -2.840 -0.060 2.742
H -1.453 -1.188 2.787
H -1.222 0.511 3.241

Transition state (Å), 221 kJ/mol above it:
C 1.671 0.389 -2.403
O 2.338 1.570 -2.549
C 1.295 0.200 -0.982
C -0.062 -0.093 -0.620
O -0.965 -0.210 -1.440
C -0.316 -0.289 0.875
O 0.574 -0.507 1.659
O -1.599 -0.171 1.176
C -1.893 -0.309 2.575
H 2.215 -0.479 -2.800
H 0.746 0.480 -2.999
H 2.030 0.377 -0.211
H -2.950 -0.092 2.668
H -1.675 -1.321 2.903
H -1.298 0.393 3.152

Product (Å), at -96 kJ/mol:
C 1.625 1.000 -2.307
O 2.630 1.657 -2.400
C 1.388 0.034 -1.168
C -0.058 0.001 -0.745
O -0.980 0.135 -1.509
C -0.300 -0.234 0.756
O 0.604 -0.326 1.547
O -1.589 -0.327 1.040
C -1.870 -0.548 2.431
H 1.629 -0.969 -1.532
H 0.822 1.063 -3.058
H 2.052 0.251 -0.336
H -2.948 -0.620 2.498
H -1.395 -1.465 2.765
H -1.499 0.286 3.020

Bond lengths, start to saddle to product (Å; atoms in order): C1-H10 1.08, 1.10, 2.12; O2-C3 1.42, 2.33, 2.39; C3-H10 2.20, 2.15, 1.10